Isomers by computed energy, kcal/mol (gas phase, no zero-point energy; best shapes found; machine-learned potential)

isomer,energy
C=CC(=O)CC(C)(C)Br,0.0
C=C=C(O)CC(C)(C)Br,25.1 ± 0.6
C=C=C(O)C(Br)C(C)C,27.6 ± 0.6

isomer,energy
C=C1N=C(OCO)SN1,0.0
OCOC(=S)/N=C1/CN1,22.7 ± 0.6
OCO/C(S)=N/C1=NC1,25.3 ± 0.6

isomer,energy
[NH3+]CCC=O,0.0
[NH2+]=CCCO,3.1 ± 0.4
CCC([NH3+])=O,4.2 ± 0.4
CC([NH3+])C=O,4.5 ± 0.4
C/C([NH3+])=C\O,14.2 ± 0.4
C[C@@H]1[NH2+][C@H]1O,18.3 ± 0.4

isomer,energy
CC(=O)C(C)(O)NO,0.0
C[C@@]1(O)NO[C@@]1(C)O,14.2 ± 0.6
C[C@]1(NO)O[C@@]1(C)O,19.8 ± 0.6

isomer,energy
C[C+](C)C(C)CCl,0.0
C[C+](Cl)C(C)(C)C,0.5 ± 0.5
CC(C)(C)C1C[Cl+]1,10.5 ± 0.5
CC(C)(C)C[CH+]Cl,14.8 ± 0.5

isomer,energy
CC/C(=C/CCC(=O)F)NC,0.0
CC/C(=N\C)C1(F)CCCO1,6.6 ± 0.8
CC/C(NC)=C(\F)CCC=O,22.5 ± 0.8
CC[C@@]1(NC)[C@@H]2CC[C@@]1(F)O2,26.2 ± 0.8
CC[C-]([NH2+]C)C1(F)CC=CO1,64.2 ± 0.8

isomer,energy
CC1(C)S[C@]2(PS2)[C@]1(C)Cl,0.0
C=C(C)C(C)(PCl)C(=S)S,1.1 ± 0.7
C=C(C)[C@@](C)(Cl)[C@]1(S)PS1,10.4 ± 0.7
C=C(C)C(C)(Cl)C(=S)PS,12.8 ± 0.7

isomer,energy
C=C(C)C(C)[NH3+],0.0
CC1(C)CC1[NH3+],9.4 ± 0.4
C[C+](C)C(C)N,27.1 ± 0.4

isomer,energy
C=C(C)/C(C)=C/N=C=O,0.0
CC1=C(C)C(N=C=O)C1,8.2 ± 0.6
C=C=C(C)C/C=N/C=O,35.4 ± 0.6

isomer,energy
O=NOCCl,0.0
O=[N+]([O-])CCl,3.4 ± 0.3
[O-]/[N+](O)=C\Cl,16.0 ± 0.3
C=[N+]([O-])OCl,57.2 ± 0.4